Computed reactant, transition state and product (electronic energies, gas phase; from a machine-learned potential, ±3 kJ/mol)

O[C@H]1CN=C[C@](F)(S)C1 → F.OC1CN=CC(=S)C1 (loss of hydrogen fluoride)

Start (Å)
O 2.51 0.46 0.26
C 1.16 0.07 0.41
C 0.43 1.26 0.99
N -1.03 1.18 0.97
C -1.60 0.32 0.22
C -0.93 -0.66 -0.71
F -1.60 -0.57 -1.92
S -1.07 -2.34 -0.07
C 0.53 -0.32 -0.92
H 3.04 -0.31 0.04
H 1.09 -0.77 1.11
H 0.71 2.15 0.41
H 0.74 1.44 2.01
H -2.68 0.29 0.21
H -2.36 -2.25 0.28
H 0.58 0.54 -1.59
H 1.06 -1.15 -1.39

Saddle point (Å), 189 kJ/mol above the start
O 2.53 0.49 0.12
C 1.20 0.10 0.44
C 0.50 1.35 0.95
N -0.95 1.24 1.07
C -1.57 0.30 0.48
C -0.90 -0.78 -0.30
F -1.89 -0.82 -1.75
S -1.32 -2.42 0.12
C 0.46 -0.42 -0.79
H 3.06 -0.30 -0.00
H 1.20 -0.66 1.22
H 0.71 2.17 0.26
H 0.89 1.63 1.92
H -2.65 0.22 0.59
H -2.00 -1.87 -1.26
H 0.39 0.38 -1.52
H 0.95 -1.29 -1.23

Product (Å), 19 kJ/mol from the start
O 2.55 0.59 0.07
C 1.30 0.13 0.55
C 0.46 1.37 0.80
N -0.93 1.09 1.16
C -1.45 -0.02 0.82
C -0.78 -1.09 0.05
F -2.24 0.01 -2.50
S -1.55 -2.51 -0.22
C 0.59 -0.77 -0.45
H 3.16 -0.15 0.04
H 1.43 -0.41 1.50
H 0.45 1.98 -0.10
H 0.89 1.97 1.60
H -2.48 -0.21 1.10
H -2.41 -0.77 -2.05
H 0.48 -0.21 -1.39
H 1.14 -1.68 -0.65

Changing bonds at start, saddle and product (Å; atoms numbered as listed): C6-F7 1.39, 1.75, 3.14; S8-H15 1.34, 1.64, 2.66; F7-H15 2.88, 1.17, 0.92


C=C(COCl)C(S)CC=S → S[C@@H]1C/C(=C\OCl)[C@@H](S)C1

Start (Å)
C 0.02 -0.43 1.54
C -0.40 0.20 0.44
C -1.82 0.63 0.25
O -2.49 0.58 1.51
Cl -4.11 0.97 1.31
C 0.49 0.54 -0.73
S 0.94 2.31 -0.69
C 1.72 -0.35 -0.87
C 1.33 -1.79 -1.07
S 0.54 -2.34 -2.37
H -0.65 -0.63 2.36
H 1.05 -0.73 1.66
H -2.32 -0.05 -0.45
H -1.86 1.64 -0.15
H -0.09 0.44 -1.65
H 1.43 2.30 0.55
H 2.27 -0.01 -1.74
H 2.37 -0.25 -0.00
H 1.59 -2.49 -0.27

Saddle point (Å), 128 kJ/mol above the start
C 0.15 -0.47 1.24
C -0.34 0.56 0.44
C -1.70 0.48 -0.01
O -2.59 0.16 1.05
Cl -4.07 -0.35 0.41
C 0.66 1.03 -0.59
S 1.54 2.55 -0.15
C 1.54 -0.22 -0.84
C 0.72 -1.40 -0.33
S -0.54 -2.02 -1.30
H -0.55 -1.05 1.83
H 1.14 -0.37 1.67
H -1.58 -0.46 -0.73
H -2.05 1.31 -0.62
H 0.12 1.30 -1.50
H 2.05 2.09 1.00
H 1.79 -0.33 -1.89
H 2.47 -0.13 -0.28
H 1.25 -2.16 0.24

Product (Å), -77 kJ/mol from the start
C -0.07 -0.94 0.82
C -0.47 0.42 0.29
C -1.51 1.14 0.71
O -2.24 0.68 1.79
Cl -3.91 0.86 1.49
C 0.49 0.84 -0.80
S 1.07 2.56 -0.74
C 1.60 -0.22 -0.73
C 0.87 -1.48 -0.26
S -0.04 -2.33 -1.60
H -0.93 -1.58 1.02
H 0.48 -0.83 1.76
H -1.08 -1.48 -1.64
H -1.78 2.11 0.33
H -0.01 0.78 -1.77
H 1.54 2.50 0.51
H 2.11 -0.34 -1.68
H 2.33 0.07 0.03
H 1.55 -2.23 0.12

Bond lengths, start to saddle to product (Å; atoms in order): C3-H13 1.09, 1.19, 3.55; C1-C9 3.22, 1.91, 1.53; S10-H13 4.14, 1.96, 1.34